Loss of methanol, calculated (gas phase, no zero-point energy; products apart; closed-shell steps only; machine-learned potential)

(reaction energy, barrier; kcal/mol)
CNC(C)=C=NOC | C/N=C(\C)C#N.CO | -41.8 ± 0.6 | 19.9 ± 0.6
CO[C@](O)(N=C=O)[C@@H](Cl)CO | CO.O=C=NC(=O)C(Cl)CO | +8.4 ± 0.8 | 42.3 ± 0.8
CCC(=O)C(O)(CCl)OC | CCC(=O)C(=O)CCl.CO | +16.2 ± 0.7 | 47.0 ± 0.7
CO[C@]1(O)C[C@H]1C=N | CO.N=CC1CC1=O | +26.8 ± 0.6 | 53.0 ± 0.6
COC(C)(C)PC | CO.CP=C(C)C | +14.2 ± 0.5 | 54.3 ± 0.5
C#C[C@H](C)N[C@H](C)OC | C#CC(C)/N=C\C.CO | +18.0 ± 0.6 | 58.9 ± 0.6
CO[C@](C)(CS)[C@H](N)F | C/C(=C/S)C(N)F.CO | +14.4 ± 0.6 | 69.2 ± 0.6
CC[C@]1(OC)[C@H](C)[C@H]1F | CCC1=C(C)C1F.CO | +25.6 ± 0.6 | 72.1 ± 0.6
COC(C)(Cl)N(C)O | C=C(Cl)N(C)O.CO | +24.9 ± 0.6 | 77.2 ± 0.6
CSCC(O)SC | CO.CSCC=S | +25.5 ± 0.5 | 81.5 ± 0.6
CCC(CO)CF | CC/C=C/F.CO | +26.4 ± 0.5 | 89.9 ± 2.1
CO/C=C(\O)CO | CO.COC=C=O | +33.4 ± 0.3 | 116.5 ± 0.3